Substituent effects on [R]CC(N)(O)F (loss of water), calculated (gas phase, electronic energies; products apart; closed-shell steps only; lowest routes found; ±0.6 kcal/mol)

R = acetoxy: CC(=O)OCC(N)(O)F → CC(=O)OCC(=N)F.O

R,barrier / kcal/mol,reaction energy / kcal/mol
H,60,14
acetamido,61,19
4-(trifluoromethyl)phenyl,61,17
acetoxy,63,17
dimethylamino,63,18
methylthio,63,18
methylsulfonyl,70,20